Loss of ethylene, calculated (electronic energies, gas phase; products apart; closed-shell steps only; from a machine-learned potential)

barrier, reaction energy in eV
CCOC1=CCCC1C#N → C=C.N#CC1CCCC1=O: 2.04 ± 0.03, +0.45 ± 0.03
CCCC(C)(C#CN)CC → C=C.CCCC(C)=C=CN: 2.60 ± 0.03, +0.98 ± 0.03
C=NN(CC)P(C)CC → C=C.CCP(C)/N=N/C: 2.64 ± 0.03, +1.14 ± 0.03
C=C(O)C(Br)CC → C/C(O)=C/Br.C=C: 2.72 ± 0.02, +1.06 ± 0.02
CCC/C=C(\Cl)CCC → C=C.C=CC(Cl)CCC: 2.79 ± 0.03, +1.27 ± 0.03
CCO/N=C(\C)C1=CC1 → C=C.CC(N=O)C1=CC1: 2.96 ± 0.03, +1.78 ± 0.03
CCN1CNC(C)C1 → C=C.CC1CNCN1: 3.03 ± 0.02, +0.99 ± 0.02
CC/N=C(\F)C1CN1C → C=C.CN1CC1C(=N)F: 3.44 ± 0.03, +0.90 ± 0.03
C=NN(CC)P(C)CC → C=C.C=NNP(C)CC: 3.48 ± 0.03, +0.94 ± 0.03
CCC(=O)/C=C(\O)[Si](C)(C)C → C=C.C[Si](C)(C)C(O)C=C=O: 3.53 ± 0.03, +2.13 ± 0.03
CCC(=O)/C=C\O → C=C.O=C=CCO: 3.60 ± 0.01, +2.06 ± 0.01
CCC(=O)/C=C(\O)[Si](C)(C)C → C=C.C[Si](C)(C)/C(O)=C/C=O: 4.34 ± 0.04, +1.39 ± 0.03